Calculated reaction path (gas phase, electronic energies; machine-learned potential, ±4 kJ/mol)

NC(=O)CC(=O)C(=O)Cc1ccco1 → N=C(O)CC(=O)C(=O)Cc1ccco1 ([1,3] hydrogen shift)

Reactant (Å):
C -1.1 -0.8 -0.3
C 0.2 0.1 -0.0
O 1.2 0.1 -0.7
C 0.1 0.9 1.3
O -0.9 0.8 2.0
C 1.4 1.6 1.6
C -1.0 -1.4 -1.7
C -0.7 -2.7 -2.1
C -0.7 -2.7 -3.5
C -1.0 -1.4 -3.8
O -1.1 -0.6 -2.7
C 1.5 2.4 2.9
N 0.4 2.5 3.7
O 2.6 3.0 3.2
H -1.2 -1.5 0.5
H -1.9 -0.1 -0.3
H 2.2 1.0 1.5
H 1.5 2.3 0.8
H -0.5 -3.5 -1.4
H -0.5 -3.5 -4.2
H -1.1 -0.9 -4.8
H 0.5 3.0 4.6
H -0.4 2.0 3.5

Transition state (Å), 193 kJ/mol above it:
C -1.0 -0.8 -0.4
C 0.2 0.1 -0.0
O 1.2 0.1 -0.7
C 0.1 0.8 1.3
O -1.0 0.8 1.9
C 1.3 1.6 1.6
C -0.9 -1.5 -1.7
C -0.7 -2.7 -2.1
C -0.6 -2.7 -3.5
C -0.9 -1.4 -3.9
O -1.1 -0.6 -2.8
C 1.2 2.4 2.9
N 0.3 2.5 3.8
O 2.3 3.0 3.4
H -1.2 -1.6 0.4
H -1.9 -0.2 -0.3
H 2.1 1.0 1.6
H 1.5 2.4 0.8
H -0.5 -3.6 -1.5
H -0.5 -3.5 -4.2
H -1.0 -0.9 -4.8
H 1.3 3.2 4.3
H -0.6 2.1 3.7

Product (Å), at 51 kJ/mol:
C -1.1 -0.8 -0.4
C 0.1 0.0 0.0
O 1.1 0.2 -0.6
C -0.1 0.8 1.3
O -1.1 0.7 2.0
C 1.1 1.6 1.7
C -0.9 -1.5 -1.7
C -0.6 -2.7 -2.1
C -0.6 -2.7 -3.5
C -0.8 -1.4 -3.9
O -1.1 -0.6 -2.8
C 1.1 2.3 3.0
N 0.2 2.5 3.9
O 2.3 3.0 3.3
H -1.2 -1.6 0.4
H -2.0 -0.2 -0.4
H 2.0 1.0 1.7
H 1.3 2.3 0.9
H -0.5 -3.6 -1.5
H -0.4 -3.5 -4.2
H -0.9 -0.9 -4.8
H 2.2 3.4 4.1
H -0.7 1.9 3.6

Bond lengths, start to saddle to product (Å; atoms in order): N13–H22 1.00, 1.33, 2.25; O14–H22 2.49, 1.32, 0.97